Lowest calculated barriers found (gas phase, no zero-point energy; relative to the pair in contact; products in contact; from a machine-learned potential)

**C=[N+]([O-])[O-].CC(=O)N/C=C/[N+](=O)[O-]**

| product | reaction energy (kJ/mol) | barrier (kJ/mol) | kind |
|---|---|---|---|
| C=[N+]([O-])O.Cc1ncco1.O=N[O-] | 69 ± 4 | 194 ± 4 |  |

**C=[N+]([O-])[O-].COCc1ccncc1**

| product | reaction energy (kJ/mol) | barrier (kJ/mol) | kind |
|---|---|---|---|
| COCC1=CC=[N+]=CC1CN([O-])[O-] | 59 ± 4 | 81 ± 4 | addition |
| C=[N+]([O-])OCc1ccncc1.C[O-] | 147 ± 4 | 165 ± 4 | substitution at carbon |
| C=C1C=C[N-]C=C1.C=O.[CH2-][N+](=O)O | 108 ± 4 | 245 ± 4 | loss of formaldehyde |
| O=N[O-].[CH2-][O+](C)Cc1ccncc1 | 261 ± 4 | 347 ± 9 | substitution at carbon |